Easiest reactions found, calculated (gas phase, no zero-point energy; products apart; from a machine-learned potential, ±0.5 kcal/mol)

{
  "reactant": "CC(F)N(C)C",
  "reactions_kcal_mol": [
    {
      "product": "C=CN(C)C.F",
      "barrier": 37.8,
      "reaction_energy": 17.2,
      "type": "loss of hydrogen fluoride"
    },
    {
      "product": "C=CF.CNC",
      "barrier": 71.5,
      "reaction_energy": 30.8,
      "type": "loss of dimethylamine"
    },
    {
      "product": "C/C=N/C.CF",
      "barrier": 88.3,
      "reaction_energy": 21.0,
      "type": "loss of fluoromethane"
    },
    {
      "product": "C=C(F)N(C)C.[H][H]",
      "barrier": 120.2,
      "reaction_energy": 37.1,
      "type": "loss of hydrogen"
    }
  ]
}

{
  "reactant": "COC(F)CCC(C)=O",
  "reactions_kcal_mol": [
    {
      "product": "CO/C=C\\CC(C)=O.F",
      "barrier": 54.5,
      "reaction_energy": 21.1,
      "type": "loss of hydrogen fluoride"
    },
    {
      "product": "C=C(O)CCC(F)OC",
      "barrier": 69.6,
      "reaction_energy": 11.7,
      "type": "[1,3] hydrogen shift"
    },
    {
      "product": "COC(F)C/C=C(/C)O",
      "barrier": 72.6,
      "reaction_energy": 7.5,
      "type": "[1,3] hydrogen shift"
    },
    {
      "product": "CC(=O)C/C=C\\F.CO",
      "barrier": 79.9,
      "reaction_energy": 27.8,
      "type": "loss of methanol"
    },
    {
      "product": "CC(=O)CCC=O.CF",
      "barrier": 82.3,
      "reaction_energy": 14.1,
      "type": "loss of fluoromethane"
    },
    {
      "product": "C.COC(F)CC=C=O",
      "barrier": 93.2,
      "reaction_energy": 27.5,
      "type": "loss of methane"
    },
    {
      "product": "COC(CF)CC(C)=O",
      "barrier": 93.3,
      "reaction_energy": 10.5
    }
  ]
}

{
  "reactant": "OCCCC(O)F",
  "reactions_kcal_mol": [
    {
      "product": "F.O=CCCCO",
      "barrier": 40.9,
      "reaction_energy": 10.9,
      "type": "loss of hydrogen fluoride"
    },
    {
      "product": "F.O/C=C\\CCO",
      "barrier": 58.4,
      "reaction_energy": 16.9,
      "type": "loss of hydrogen fluoride"
    },
    {
      "product": "F.O/C=C/CCO",
      "barrier": 59.0,
      "reaction_energy": 20.2,
      "type": "loss of hydrogen fluoride"
    },
    {
      "product": "FC1CCCO1.O",
      "barrier": 66.9,
      "reaction_energy": 2.9,
      "type": "loss of water"
    },
    {
      "product": "C=CCC(O)F.O",
      "barrier": 71.8,
      "reaction_energy": 11.5,
      "type": "loss of water"
    },
    {
      "product": "O.OCC/C=C\\F",
      "barrier": 80.7,
      "reaction_energy": 23.2,
      "type": "loss of water"
    },
    {
      "product": "O.OCC/C=C/F",
      "barrier": 81.2,
      "reaction_energy": 22.6,
      "type": "loss of water"
    },
    {
      "product": "CCCO.O=CF",
      "barrier": 89.1,
      "reaction_energy": 9.8
    },
    {
      "product": "O=CCCC(O)F.[H][H]",
      "barrier": 92.9,
      "reaction_energy": 23.1,
      "type": "loss of hydrogen"
    },
    {
      "product": "C=O.CCC(O)F",
      "barrier": 93.9,
      "reaction_energy": 18.7,
      "type": "loss of formaldehyde"
    }
  ]
}